Computed reactant, transition state and product (electronic energies, gas phase; ±0.6 kcal/mol)

Cc1ccccc1ON → C=C1C=CCC=C1ON ([1,5] hydrogen shift)

18
reactant, positions in Å
C -1.5 -0.7 -1.5
C -0.4 -0.7 -0.5
C 0.3 -1.9 -0.2
C 1.3 -1.9 0.8
C 1.7 -0.7 1.4
C 1.0 0.5 1.1
C -0.0 0.5 0.2
O -0.8 1.6 -0.2
N -0.4 2.8 0.5
H -2.4 -0.4 -1.1
H -1.3 0.0 -2.3
H -1.6 -1.7 -2.0
H 0.1 -2.8 -0.7
H 1.9 -2.8 1.0
H 2.4 -0.7 2.1
H 1.2 1.4 1.6
H -0.1 3.4 -0.2
H -1.3 3.1 0.8

18
transition state, 100.3 kcal/mol above the reactant
C -1.5 -0.8 -0.6
C -0.2 -0.6 -1.0
C 0.6 -1.8 -0.7
C 1.0 -1.9 0.6
C 0.5 -0.8 1.4
C 0.7 0.5 0.9
C 0.3 0.6 -0.4
O 0.1 1.8 -1.1
N 0.3 3.0 -0.3
H -1.0 -0.9 0.8
H -2.2 0.0 -0.5
H -2.0 -1.8 -0.8
H 0.7 -2.6 -1.4
H 1.4 -2.8 1.0
H 0.6 -1.0 2.5
H 0.8 1.4 1.5
H 0.9 3.5 -0.9
H -0.6 3.4 -0.3

18
product, +28.1 kcal/mol relative to the reactant
C -1.0 -0.6 -2.1
C -0.4 -0.6 -0.9
C 0.1 -1.9 -0.4
C 0.7 -2.0 0.8
C 1.0 -0.8 1.7
C 0.5 0.5 1.1
C -0.2 0.5 -0.1
O -0.6 1.7 -0.6
N -0.4 2.9 0.2
H 0.6 -1.0 2.7
H -1.4 0.4 -2.5
H -1.2 -1.4 -2.7
H -0.1 -2.8 -1.0
H 1.0 -3.0 1.2
H 2.1 -0.7 1.8
H 0.6 1.4 1.7
H 0.2 3.4 -0.4
H -1.3 3.3 0.2

Changing bonds at start, saddle and product (Å; atoms numbered as listed): C1-H10 1.09, 1.48, 5.03; C5-H10 4.80, 1.61, 1.10